Calculated start, saddle point and product (gas phase, no zero-point energy; ±9 kJ/mol)

O=C(SO)C(Br)OF → O=CC(=O)[S+](O)F.[Br-] (loss of bromide)

Start (Å)
O 1.16 -1.13 0.31
C 0.35 -0.25 0.15
S -0.27 0.66 1.49
O 0.61 -0.09 2.64
C -0.18 0.15 -1.21
Br 1.09 1.31 -2.07
O -1.33 0.96 -1.13
F -2.38 -0.00 -0.82
H 1.13 -0.76 2.16
H -0.34 -0.71 -1.85

Saddle point (Å), 103 kJ/mol above the start
O 1.56 -0.13 0.34
C 0.39 -0.05 0.08
S -0.83 -0.30 1.36
O 0.18 -0.87 2.51
C -0.23 0.11 -1.33
Br 1.16 0.33 -2.65
O -0.96 1.25 -1.48
F -1.74 1.13 0.11
H 1.07 -0.53 2.31
H -0.77 -0.80 -1.58

Product (Å), -30 kJ/mol from the start
O 1.12 0.84 0.80
C 0.13 0.38 0.30
S -0.71 -1.04 1.10
O 0.49 -1.23 2.21
C -0.46 0.87 -1.02
Br 1.64 -1.05 -3.35
O -0.23 1.98 -1.40
F -2.18 -0.27 0.43
H 1.10 -0.46 2.19
H -1.06 0.13 -1.58

Bond lengths, start to saddle to product (Å; atoms in order): C5-Br6 1.92, 1.93, 3.68; O7-F8 1.45, 1.77, 3.50; S3-F8 3.20, 2.11, 1.79